Computed reactions, easiest found (gas phase, electronic energies; products apart; closed-shell steps only; machine-learned potential)

reaction, barrier, reaction energy (kcal/mol)
CC1=CN=C2OCC=C12 >> C=CC1=C(C)C=NC1=O  36.4 ± 0.7  -3.9 ± 0.6
CC1=CN=C2OCC=C12 >> C=C1C=NC2OCC=C12  90.9 ± 0.7  15.8 ± 0.6
CC1=CN=C2OCC=C12 >> Cc1c[nH]c2occc12  94.3 ± 0.6  -8.7 ± 0.6
CC1=CN=C2OCC=C12 >> CC1=C[N+]#C/C1=C\C[O-]  101.6 ± 2.1  98.3 ± 2.1
C=C(S)C(C)CCO >> C[C@H]1CCO[C@]1(C)S  52.3 ± 0.6  -13.6 ± 0.6
C=C(S)C(C)CCO >> CC(=S)C(C)CCO  55.3 ± 0.6  -5.6 ± 0.6
C=C(S)C(C)CCO >> C[C@H]1CCOC[C@H]1S  69.8 ± 0.6  -12.2 ± 0.6
C=C(S)C(C)CCO >> C=CC(C)C(=C)S.O  71.8 ± 0.6  12.4 ± 0.6
C=C(S)C(C)CCO >> C=C=C(C)CCO.S  85.8 ± 0.6  31.1 ± 0.6
C=C(S)C(C)CCO >> C=C(S)C(C)C.C=O  93.6 ± 0.6  18.7 ± 0.6
B[C@]12N[C@@H]1O2 >> [BH2-]=C=[NH+]C=O  2.6 ± 0.4  -45.0 ± 0.3
B[C@]12N[C@@H]1O2 >> BC(=O)C=N  11.6 ± 0.4  -48.4 ± 0.3
B[C@]12N[C@@H]1O2 >> BC(=N)C=O  18.9 ± 0.4  -50.7 ± 0.4
NC[C@]12C[C@H]1C(=O)O2 >> NCC(=O)CC=C=O  23.7 ± 0.6  -10.1 ± 0.6
NC[C@]12C[C@H]1C(=O)O2 >> NCC1=CC1.O=C=O  49.0 ± 0.6  6.2 ± 0.6
CON1OC=C1N(N)C=O >> CO/N=C(/C=O)N(N)C=O  3.2 ± 0.7  -61.1 ± 0.7
C#CC1(C)N(N)CN1P >> C=C=C(C)N(P)CN=N  28.1 ± 0.6  -11.3 ± 0.7
FO[C@H]1[C@@H]2N1[C@@]2(F)Br >> O=CN1[C@@H](F)[C@]1(F)Br  30.9 ± 2.1  -106.3 ± 0.6
C/C(=C/P(C)C)CO >> CP(C)CC1(C)CO1  65.7 ± 0.6  8.4 ± 0.6
C/C(=C/P(C)C)CO >> C.C/P=C/C(C)=C/O  72.2 ± 0.6  16.2 ± 0.6